Computed barriers and reaction energies (gas phase, electronic energies; relative to separate molecules; products apart, ions in contact; closed-shell steps only)

CC(C)C[C:2](C)([O:1]C)[OH:3] → CC(C)C[C:2](C)=[O:3].C[OH:1] (loss of methanol): broken O1–C2, O3–H4; formed O1–H4; barrier 44 ± 1 kcal/mol; ΔE 9 ± 1 kcal/mol

CO[C:1](CC(C)C)([CH3:2])[OH:3] → CO[C:1](CC(C)C)=[CH2:2].[OH2:3] (loss of water): broken C1–O3, C2–H4; formed O3–H4; barrier 65 ± 1 kcal/mol; ΔE 15 ± 1 kcal/mol

CO[C:1](CC(C)C)([CH3:2])[OH:3] → CO[C:1](CC(C)C)=[O:3].[CH4:2] (loss of methane): broken C1–C2, O3–H4; formed C2–H4; barrier 79 ± 1 kcal/mol; ΔE -7 ± 1 kcal/mol

CO[C:1](C)([OH:2])[CH2:3]C(C)C → CC(C)[CH3:3].CO[C:1](C)=[O:2] (fragmentation): broken C1–C3, O2–H4; formed C3–H4; barrier 81 ± 1 kcal/mol; ΔE -5 ± 1 kcal/mol


C=CCOP(OC)(=[O:1])[O:2][CH3:3].O=[N+]([OH:4])[O-:5] → C=CCOP(OC)([OH:1])=[O:2].[O-][N+](=[O:4])[O:5][CH3:3] (exchange): broken O2–C3, O4–H6; formed O1–H6, C3–O5; barrier 28 ± 1 kcal/mol; ΔE -3 ± 1 kcal/mol


C/[CH:1]=[C:2](\Cl)Br.O[CH:3]1C=[CH:4]C1 → C[C@@H:1]([C@H:2](Cl)Br)[C@H:4]1C=[C:3](O)C1 (addition): broken C3–H5; formed C1–C4, C2–H5; barrier 37 ± 1 kcal/mol; ΔE -32 ± 1 kcal/mol

C/[CH:1]=[C:2](\Cl)Br.OC1[CH:3]=C[CH2:4]1 → C[CH2:1][C@:2](Cl)(Br)[C@@H:3]1C=[CH:4][C@H]1O (addition): broken C4–H5; formed C1–H5, C2–C3; barrier 40 ± 1 kcal/mol; ΔE -30 ± 1 kcal/mol


COC(C=[O:3])=[S:2].ClN1C[CH2:1]CO1 → CO/C(=C\[OH:3])[S:2][CH:1]1CON(Cl)C1 (addition): broken C1–H4; formed C1–S2, H4–O3; barrier 83 ± 1 kcal/mol; ΔE -4 ± 1 kcal/mol


CC(C)(C)[CH:1]1[C+](c2ccccc2)[CH2:2]1 → CC(C)(C)[CH+:1]C(c1ccccc1)=[CH2:2] (ring opening): broken C1–C2; barrier 2 ± 1 kcal/mol; ΔE -4 ± 1 kcal/mol

C[C:4](C)(C)[CH:1]1[C+:2](c2ccccc2)[CH2:3]1 → C[C:4](C)(C)[C+:2](c1ccccc1)[CH:1]=[CH2:3] (rearrangement): broken C1–C4, C2–C3; formed C2–C4; barrier 39 ± 1 kcal/mol; ΔE -14 ± 1 kcal/mol


FCCSC([NH2:1])[SH:2] → FCCSC([NH3+:1])[S-:2] ([1,3] hydrogen shift): broken S2–H3; formed N1–H3; barrier 30 ± 1 kcal/mol; ΔE 18 ± 1 kcal/mol

FCCS[CH:2]([NH2:1])[SH:3] → FCCS[CH:2]=[NH:1].[SH2:3] (loss of hydrogen sulfide): broken N1–H4, C2–S3; formed S3–H4; barrier 46 ± 1 kcal/mol; ΔE 13 ± 1 kcal/mol

NC(S)S[CH2:1][CH2:2][F:3] → NC(S)S[CH:1]=[CH2:2].[FH:3] (loss of hydrogen fluoride): broken C1–H4, C2–F3; formed F3–H4; barrier 63 ± 1 kcal/mol; ΔE 11 ± 1 kcal/mol


C[B:1]1[O:2][CH2:3][S:4]1 → C[B:1]=[O:2].[CH2:3]=[S:4] (retro-[2+2] cycloaddition): broken B1–S4, O2–C3; barrier 45 ± 1 kcal/mol; ΔE 24 ± 1 kcal/mol


CC1(N=[NH:1])SC1=O.CC1SC(=[CH2:2])S1 → CC1(N=[N-:1])SC1=O.CC1SC([CH3:2])=[S+]1 (hydrogen transfer between molecules): broken N1–H3; formed H3–C2; barrier 31 ± 2 kcal/mol; ΔE 23 ± 2 kcal/mol